Easiest reactions found, calculated (gas phase, no zero-point energy; products apart; from a machine-learned potential)

Reactions of C=C(C#CPC)OCN

| product | barrier (kcal/mol) | reaction energy (kcal/mol) |
|---|---|---|
| C=N.CPC#CC(C)=O | 37.0 ± 0.6 | +8.3 ± 0.6 |
| C=C=C=CPC.NC=O | 50.2 ± 0.6 | +4.1 ± 0.6 |
| C=C(OCN)C1=P(C)=C1 | 59.2 ± 2.1 | -0.2 ± 0.6 |
| CPC1=C=C(C)OCN1 | 69.0 ± 0.7 | +12.6 ± 0.6 |
| CPC=C=C1CNCO1 | 71.4 ± 0.7 | -4.4 ± 0.6 |
| C=C1OCNC=C1PC | 84.2 ± 0.6 | -28.7 ± 0.6 |

Reactions of BCC1=C(CC)C(=O)N2CC12

| product | barrier (kcal/mol) | reaction energy (kcal/mol) |
|---|---|---|
| B[C@]1(CC)C(=C)[C@@H]2CN2C1=O | 9.1 ± 0.8 | +7.6 ± 0.8 |
| BCC1=CC=NC(=O)C1CC | 74.7 ± 0.8 | -12.9 ± 0.8 |
| BC[C@H](C(=C=O)CC)[C@@H]1C=N1 | 84.6 ± 0.8 | +44.3 ± 0.8 |
| BC/C(=C(/C=O)CC)C1C=N1 | 86.7 ± 0.8 | +38.1 ± 0.8 |
| BCC1C(CC)=C([O-])[N+]2=C1C2 | 90.0 ± 0.8 | +72.3 ± 2.1 |

Reactions of CCN1CC1=C=S

| product | barrier (kcal/mol) | reaction energy (kcal/mol) |
|---|---|---|
| C/C=N\CC#CS | 35.8 ± 0.5 | -11.5 ± 0.5 |
| CC/N=C1/CC1=S | 35.8 ± 0.5 | -2.3 ± 0.5 |
| C/C=N/CC#CS | 36.9 ± 0.5 | -14.1 ± 0.5 |
| C=C.S=CC1=NC1 | 53.8 ± 0.6 | +16.2 ± 0.5 |
| C[C@H]1N2C[C@]12C=S | 64.7 ± 2.1 | -8.1 ± 0.5 |

Reactions of CC(=O)[C@H]1[C@@H]2C[C@@]21N

| product | barrier (kcal/mol) | reaction energy (kcal/mol) |
|---|---|---|
| C/C(O)=C/C1CC1=N | 21.3 ± 0.6 | -2.3 ± 0.6 |
| C=C(N)/C=C/C(C)=O | 33.9 ± 0.6 | -31.2 ± 0.6 |
| C=C/C(N)=C/C(C)=O | 42.1 ± 0.6 | -38.5 ± 0.6 |
| C/C(O)=C1\[C@@H]2C[C@]12N | 77.5 ± 0.6 | +22.5 ± 0.6 |

Reactions of NC1=CCC(F)=C1Cl

| product | barrier (kcal/mol) | reaction energy (kcal/mol) |
|---|---|---|
| NC1=C(Cl)C(F)=CC1 | 35.4 ± 0.6 | -1.8 ± 0.6 |
| NC1=C(Cl)C(F)C=C1 | 37.0 ± 0.6 | +1.2 ± 0.6 |
| N=C1CCC(F)=C1Cl | 69.0 ± 0.6 | -6.0 ± 0.6 |
| F.NC1=CC=C=C1Cl | 94.6 ± 0.6 | +67.0 ± 2.1 |
| N=C=CC/C(F)=C/Cl | 104.6 ± 0.6 | +26.3 ± 0.6 |

Reactions of C=C[C@]1(C)OCCO[C@H]1Cl

| product | barrier (kcal/mol) | reaction energy (kcal/mol) |
|---|---|---|
| C/C=C(/C)C(Cl)OCC=O | 51.1 ± 0.7 | +1.2 ± 0.7 |
| C=CC(=C)C(Cl)OCCO | 72.1 ± 0.7 | +9.7 ± 0.7 |
| C=CC(C)(C=O)OCCCl | 76.0 ± 0.7 | +6.4 ± 0.7 |
| C=C=C(C)C(Cl)OCCO | 81.3 ± 0.7 | +22.6 ± 0.7 |
| CC(=O)[C@H]1CCCO[C@H]1Cl | 86.6 ± 0.7 | -26.5 ± 0.7 |
| C=CO[C@@H](Cl)[C@@](C)(O)C=C | 87.5 ± 0.7 | +6.9 ± 0.7 |
| C[C@H]1[C@H]2CO[C@]1(C)[C@H](Cl)O2 | 91.3 ± 0.7 | -15.5 ± 0.7 |
| C=CC(C)(CCl)OCC=O | 93.7 ± 2.1 | +6.9 ± 0.7 |

Reactions of SC1=NN[C@H]2P[C@@]12Cl

| product | barrier (kcal/mol) | reaction energy (kcal/mol) |
|---|---|---|
| SC1=NNC=[PH]=C1Cl | 22.5 ± 0.6 | +8.5 ± 0.6 |
| S=C1NN[C@H]2P[C@@]12Cl | 37.8 ± 0.6 | +0.1 ± 0.6 |
| S[C@@]12NN[C@H]3P1[C@]32Cl | 59.0 ± 2.1 | +19.5 ± 0.6 |
| S[C@]12N=NC[C@@]1(Cl)P2 | 65.7 ± 0.6 | +6.3 ± 0.6 |

Reactions of NC(P)OCC(=O)ON=S

| product | barrier (kcal/mol) | reaction energy (kcal/mol) |
|---|---|---|
| N#SOC(=O)COC(N)P | 13.6 ± 0.7 | -21.9 ± 0.7 |
| NC(P)OCC(=O)SN=O | 19.9 ± 0.7 | -2.3 ± 0.7 |
| O=C(O)COC(P)NN=S | 28.2 ± 0.7 | -29.0 ± 0.7 |
| NC=P.O=C(CO)ON=S | 48.3 ± 0.8 | +7.9 ± 0.7 |
| NC(P)OC=C=O.O=NS | 49.2 ± 0.8 | +34.7 ± 0.7 |